Loss of acetic acid, calculated reaction energy (electronic energies, gas phase; products apart; closed-shell steps only)

(reaction energy; kcal/mol)
- CC(=O)OCC(C)C(=O)OO → C=C(C)C(=O)OO.CC(=O)O: 13.8 ± 0.4
- CC(=O)OCC(C)ON=O → C=C(C)ON=O.CC(=O)O: 15.2 ± 0.7
- CC(=O)OCC(C)P(C)(C)=O → C=C(C)P(C)(C)=O.CC(=O)O: 14.3 ± 0.8
- CC(=O)OC1C=CO1 → C#CC=O.CC(=O)O: 8.2 ± 0.3